Calculated reactions (gas phase, electronic energies; closed-shell steps only)

reactant: C[C@@H]1OC[C@H]2CO[C@@H]1C2
product: CC1=CCC(CO)CO1
barrier: 70.1 ± 0.4 kcal/mol

reactant: C[C@@H]1OC[C@H]2CO[C@@H]1C2
product: C[C@H]1CC[C@H](C=O)CO1
barrier: 84.5 ± 2.0 kcal/mol

reactant: C[C@@H]1OC[C@H]2CO[C@@H]1C2
product: C[C@H]1C=C[C@H](CO)CO1
barrier: 85.5 ± 0.4 kcal/mol

reactant: C[C@@H]1OC[C@H]2CO[C@@H]1C2
product: CC[C@H]1C[C@@H](C=O)CO1
barrier: 86.6 ± 2.0 kcal/mol

reactant: C[C@@H]1OC[C@H]2CO[C@@H]1C2
product: C[C@H]1C[C@H]2CO[C@@H]1OC2
barrier: 89.8 ± 0.4 kcal/mol


reactant: CC[C@@]1(C)C(=O)O[C@@]1(N)Br
product: CC/C(C)=C(/N)Br.O=C=O
barrier: 25.5 ± 0.7 kcal/mol